Computed reactions and their energies (gas phase, no zero-point energy; products apart; closed-shell steps only; from a machine-learned potential)

reaction, reaction energy (kJ/mol)
C[C@H]1COCCC[C@@H]1O>>CC1=CCCCOC1.O,50 ± 2
C[C@H]1COCCC[C@@H]1O>>C=CC[C@H](O)[C@@H](C)CO,40 ± 2
C[C@H]1COCCC[C@@H]1O>>C=C(C)C(O)CCCO,37 ± 2
C[C@H]1COCCC[C@@H]1O>>CCCOCC(C)C=O,25 ± 2
C[C@H]1COCCC[C@@H]1O>>CCCOCCCC=O,27 ± 2
C=N/C(=N/N)C(=C)C(C)(C)N>>CC(C)(N)C1=C(N=[NH2+])[N-]CC1,69 ± 9
C=N/C(=N/N)C(=C)C(C)(C)N>>C#N.CC(=C=NN)C(C)(C)N,69 ± 3
C=N/C(=N/N)C(=C)C(C)(C)N>>C#CC(C)(C)N.CN=C=NN,181 ± 3